Easiest reactions found, calculated (electronic energies, gas phase; products apart; from a machine-learned potential, ±0.7 kcal/mol)

product, barrier, reaction energy (kcal/mol)

From COC(Cl)(CC(F)F)OC
COC(=CC(F)F)OC.Cl	29.6	20.1  (loss of hydrogen chloride)
COC(OC)C(Cl)C(F)F	68.5	8.4
COC(Cl)(/C=C/F)OC.F	68.9	24.1  (loss of hydrogen fluoride)
COC1(OC)CC1(F)F.Cl	71.3	40.9  (loss of hydrogen chloride)
COC(Cl)(/C=C\F)OC.F	71.7	26.1  (loss of hydrogen fluoride)
CO.CO/C(Cl)=C\C(F)F	73.0	28.3  (loss of methanol)
CO[C@@]1(Cl)C[C@@H](F)CO1.F	103.5	-0.4  (loss of hydrogen fluoride)


From COC(CO)(OC)[Si](C)(C)C
C=C(OC)OC.C[Si](C)(C)O	50.2	-23.1
COC(CO[Si](C)(C)C)OC	74.6	-32.6
COC(=CO)OC.C[SiH](C)C	93.3	24.5